[R]CO with hydrogen fluoride: calculated barriers for 9 substituents R (electronic energies, gas phase; relative to separate molecules; closed-shell steps only; lowest routes found; from a machine-learned potential)

R = propargyl: C#CCCO.F → C#CCCF.O

barrier, kcal/mol
F.OCC1CCC1 → FCC1CCC1.O: 61.3 ± 0.5
CCO.F → CCF.O: 62.2 ± 0.4
F.OCC1CO1 → FCC1CO1.O: 63.0 ± 0.5
CC(=O)CCO.F → CC(=O)CCF.O: 68.0 ± 0.5
CSCO.F → CSCF.O: 42.9 ± 0.4
C=C(C)CO.F → C=C(C)CF.O: 56.1 ± 0.5
C=CCCO.F → C=CCCF.O: 62.8 ± 0.5
C#CCCO.F → C#CCCF.O: 65.9 ± 0.5
COC(=O)CO.F → COC(=O)CF.O: 72.0 ± 0.6